Easiest reactions found, calculated (gas phase, electronic energies; products apart, ions in contact; closed-shell steps only; from a machine-learned potential)

**CC(C)C(F)(NO)N(C)CF**

| product | reaction energy (kJ/mol) | barrier (kJ/mol) | kind |
|---|---|---|---|
| CC(C)/C(=N\O)[NH+](C)CF.[F-] | 198 ± 3 | 235 ± 3 | loss of fluoride |
| CC(C)C(F)([N-]O)[NH+](C)CF | 202 ± 3 | 236 ± 3 | [1,3] hydrogen shift |
| CC(C)NC(O)(F)N(C)CF | -162 ± 3 | 304 ± 9 |  |
| CC(C)C(F)N(C)CF.N=O | 143 ± 3 | 493 ± 3 |  |